Easiest reactions found, calculated (electronic energies, gas phase; products apart; ±0.7 kcal/mol)

reaction, barrier, reaction energy (kcal/mol)
CSC(C)(F)/N=C1/C=CC1 -> C/C(F)=N/C1C=CC1.C=S | 45.3 | 29.0
CSC(C)(F)/N=C1/C=CC1 -> C=C(/N=C1/C=CC1)SC.F | 53.7 | 17.9
CSC(C)(F)/N=C1/C=CC1 -> CSC1C=C(/N=C(/C)F)C1 | 62.4 | -5.8
CSC(C)(F)/N=C1/C=CC1 -> C/C(F)=N/C1=CC=C1.CS | 70.9 | 52.3